Easiest reactions found, calculated (electronic energies, gas phase; ±2 kJ/mol)

reaction, barrier, reaction energy (kJ/mol)
CC1(C(P)=S)[BH-]2[SH+]C21 -> C/C(=C(\P)S)C1BS1 | 8 | -112
CC1(C(P)=S)[BH-]2[SH+]C21 -> C/C(=C\BS)C(P)=S | 83 | -168
CC1(C(P)=S)[BH-]2[SH+]C21 -> CC1(C(=P)S)[BH-]2[SH+]C21 | 161 | 12